Lowest calculated barriers found (gas phase, electronic energies; reactants and products apart; from a machine-learned potential)

**Br.C/C=C\N**

| product | barrier (kcal/mol) | reaction energy (kcal/mol) | kind |
|---|---|---|---|
| CC(Br)CN | 34.8 ± 0.4 | -18.5 ± 0.4 | addition |

**Br.C=C(C)C#N**

| product | barrier (kcal/mol) | reaction energy (kcal/mol) | kind |
|---|---|---|---|
| C=C(C)C(=N)Br | 29.5 ± 0.4 | -6.4 ± 0.5 | addition |
| CC(=C=N)CBr | 35.6 ± 0.5 | 6.4 ± 0.5 | addition |
| CC(C)(Br)C#N | 37.9 ± 2.1 | -17.2 ± 0.5 | addition |
| CC(C)=C=NBr | 41.5 ± 2.1 | 24.0 ± 0.5 | addition |
| CC(C#N)CBr | 43.7 ± 0.4 | -17.9 ± 0.5 | addition |

**Br.C/C=C/C=O**

| product | barrier (kcal/mol) | reaction energy (kcal/mol) | kind |
|---|---|---|---|
| CC(Br)/C=C\O | 6.0 ± 0.4 | -10.6 ± 0.5 | addition |
| C/C=C/C(O)Br | 14.8 ± 0.4 | -8.3 ± 0.5 | addition |
| CC(Br)CC=O | 35.4 ± 0.4 | -17.3 ± 0.5 | addition |
| CCC(Br)C=O | 40.3 ± 0.4 | -15.6 ± 0.5 | addition |
| Br.C=CC.[C-]#[O+] | 42.2 ± 0.4 | 4.9 ± 0.4 | loss of carbon monoxide |

**Br.C/C=C/S(C)=O**

| product | barrier (kcal/mol) | reaction energy (kcal/mol) | kind |
|---|---|---|---|
| CC(Br)[CH-][S+](C)O | 4.4 ± 0.5 | 3.3 ± 0.6 | addition |
| C/C=C/SC.OBr | 36.6 ± 0.5 | 16.6 ± 0.6 |  |
| CCC(Br)S(C)=O | 39.7 ± 2.1 | -20.1 ± 0.6 | addition |